Calculated relative energies of isomers, kcal/mol (electronic energies, gas phase; best shapes found; from a machine-learned potential, ±0.4 kcal/mol)

CCC(=N)CBr  0.0
NC1(CBr)CC1  10.8
[NH3+]C1([CH-]Br)CC1  77.0
[NH3+]C1(CBr)[CH-]C1  80.1